Calculated reactions, lowest barriers found (gas phase, electronic energies; relative to separate molecules; products apart, ions in contact; machine-learned potential)

N=C=C1C=NC1.O=NC(=O)Cl

| product | barrier (kcal/mol) | reaction energy (kcal/mol) | kind |
|---|---|---|---|
| [NH-]/C(=C1/C=NC1)[N+](=O)C(=O)Cl | 8 ± 1 | -12 ± 2 | addition |
| N=C1OC(Cl)=NOC12C=NC2 | 19 ± 1 | -45 ± 1 | [4+2] cycloaddition |
| N=C=C1C=NC1ONC(=O)Cl | 25 ± 1 | -38 ± 1 | addition |
| N#C[C@]1(O[C@@H](Cl)N=O)C=NC1 | 33 ± 1 | -22 ± 1 | addition |


CC#C/C(C)=C\C=O

| product | barrier (kcal/mol) | reaction energy (kcal/mol) | kind |
|---|---|---|---|
| CC1=C=C(C)OC=C1 | 31 ± 1 | 19 ± 1 | ring closure (ring of 6) |


C=C/C=C/C(F)F.CS

| product | barrier (kcal/mol) | reaction energy (kcal/mol) | kind |
|---|---|---|---|
| CSC/C=C\CC(F)F | 33 ± 1 | -20 ± 1 | addition |
| C/C=C\C(SC)C(F)F | 35 ± 1 | -20 ± 1 | addition |
| CSCC/C=C/C(F)F | 50 ± 1 | -19 ± 1 | addition |
| CC(/C=C/C(F)F)CS | 54 ± 2 | -21 ± 1 | addition |
| C=CCC(SC)C(F)F | 56 ± 1 | -20 ± 1 | addition |


C=CC.Oc1ccccc1

| product | barrier (kcal/mol) | reaction energy (kcal/mol) | kind |
|---|---|---|---|
| CC(C)C1C=CC=CC1=O | 33 ± 1 | -6 ± 1 | addition |
| C=CC[C@H]1C=CC=C[C@@H]1O | 58 ± 1 | 15 ± 1 | addition |
| C=C(C)C1(O)C=CCC=C1 | 67 ± 1 | 12 ± 1 | addition |


BO.C=C(C)OC(C)=O

| product | barrier (kcal/mol) | reaction energy (kcal/mol) | kind |
|---|---|---|---|
| CC1=[O+][BH-](O)C(C)(C)O1 | 18 ± 1 | -42 ± 1 |  |
| BOC(C)(O)OC(=C)C | 39 ± 1 | 2 ± 1 | addition |
| C=CC.CC(=O)OBO | 48 ± 1 | -45 ± 1 |  |


C=C(C)C(=O)O.Nc1ccccc1

| product | barrier (kcal/mol) | reaction energy (kcal/mol) | kind |
|---|---|---|---|
| CC(C)(C(=O)O)C1C=CC=CC1=N | 40 ± 1 | 5 ± 1 | addition |
| C[C@H](C[C@@H]1C=C=CC=C1N)C(=O)O | 97 ± 1 | 51 ± 1 | addition |


C=CCOC(=O)OC.[CH2-][S+](C)C

| product | barrier (kcal/mol) | reaction energy (kcal/mol) | kind |
|---|---|---|---|
| C=CCC[S+](C)C.COC(=O)[O-] | 34 ± 1 | -32 ± 1 |  |


C=C(C)B(O)O.Oc1ccccc1

| product | barrier (kcal/mol) | reaction energy (kcal/mol) | kind |
|---|---|---|---|
| CC(C)(B(O)O)C1C=CC=CC1=O | 34 ± 1 | -2 ± 1 | addition |
| C[C@]1(B(O)O)C[C@H]2C=C[C@@H]1C=C2O | 36 ± 1 | 6 ± 1 | [4+2] cycloaddition |
| C=C(C)B(O)OC1(O)C=CCC=C1 | 65 ± 1 | 18 ± 1 | addition |
| C=C(C)B(O)OC1C=CC(O)=CC1 | 71 ± 1 | 21 ± 1 | addition |